Substituent effects on [R]C1C=CCC1 with hydrazine (addition), computed (gas phase, no zero-point energy; relative to separate molecules; closed-shell steps only; lowest routes found; from a machine-learned potential, ±0.03 eV)

R = aminomethyl: NCC1C=CCC1.NN → NC[C@@H]1CCC[C@H]1NN

barrier, eV
NCC1C=CCC1.NN → NC[C@@H]1CCC[C@H]1NN: 2.27
BrC1C=CCC1.NN → NN[C@@H]1CCC[C@H]1Br: 2.27
NN.SC1C=CCC1 → NN[C@@H]1CCC[C@H]1S: 2.31
CCC1C=CCC1.NN → CC[C@@H]1CCC[C@H]1NN: 2.36
NN.OB(O)C1C=CCC1 → NN[C@@H]1CCC[C@H]1B(O)O: 2.41
C[Si](C)(C)C1C=CCC1.NN → C[Si](C)(C)[C@@H]1CCC[C@H]1NN: 2.49